Computed reactant, transition state and product (gas phase, no zero-point energy; from a machine-learned potential, ±1.1 kcal/mol)

C=CCCC#CC → CC#C[C@H]1C[C@@H]1C

Reactant (Å):
C 2.493 0.287 0.023
C 1.793 -0.836 0.171
C 0.835 -1.379 -0.842
C -0.595 -1.494 -0.295
C -1.178 -0.193 0.031
C -1.630 0.895 0.289
C -2.171 2.213 0.610
H 2.406 0.886 -0.873
H 3.167 0.634 0.792
H 1.898 -1.409 1.087
H 0.836 -0.741 -1.727
H 1.157 -2.375 -1.151
H -0.591 -2.122 0.599
H -1.223 -1.998 -1.030
H -1.912 2.498 1.628
H -1.770 2.968 -0.064
H -3.256 2.220 0.521

Transition state (Å), 73 kcal/mol above it:
C 1.086 -0.684 1.387
C 1.351 -1.604 0.350
C 0.171 -1.871 -0.515
C -0.995 -1.031 -0.044
C -0.997 0.345 -0.354
C -0.876 1.542 -0.527
C -0.788 2.971 -0.812
H 0.852 0.358 1.121
H 1.724 -0.732 2.266
H 2.240 -2.216 0.296
H 0.372 -1.623 -1.564
H -0.062 -2.939 -0.495
H -0.167 -0.911 1.409
H -1.965 -1.507 0.029
H -0.924 3.559 0.095
H 0.185 3.218 -1.232
H -1.552 3.273 -1.526

Product (Å), at 3 kcal/mol:
C 0.571 -1.327 2.381
C 0.666 -0.852 0.958
C 0.149 -1.716 -0.149
C -0.598 -0.454 0.232
C -0.581 0.667 -0.671
C -0.545 1.600 -1.436
C -0.508 2.725 -2.366
H 0.533 -0.489 3.077
H 1.425 -1.949 2.644
H 1.529 -0.247 0.717
H 0.664 -1.704 -1.096
H -0.307 -2.657 0.124
H -0.332 -1.924 2.524
H -1.517 -0.594 0.784
H -0.979 3.604 -1.929
H 0.519 2.983 -2.619
H -1.033 2.483 -3.288

Bond lengths, start to saddle to product (Å; atoms in order): C4-H13 1.09, 1.68, 2.73; C1-H13 3.95, 1.27, 1.09; C2-C4 2.52, 2.45, 1.51